Calculated relative energies of isomers, kcal/mol (gas phase, electronic energies; best shapes found; machine-learned potential, ±0.6 kcal/mol)

isomer,energy
O=C(F)SC1CCC1=S,0
O=C(F)SSC1=CCC1,4
FC(=S)OC1CCC1=S,19
FC(=S)OC1CC=C1S,22
FC(=S)OC1=C(S)CC1,24

---

isomer,energy
C=CSCC(C)C#N,0
C=N/C(=C\C)CC=S,22
C=N/C(=C/C)CC=S,23
C=CSCN=C=CC,33